Computed barriers and reaction energies (gas phase, electronic energies; relative to separate molecules; products apart, ions in contact; closed-shell steps only)

COC[C:1](C)=[S:2].C[C:3](C)=N[CH:4]=O → COC[CH:1](C)[S:2][C:3](C)(C)N=[C:4]=O (addition): broken C4-H5; formed C1-H5, S2-C3; energy change -29 ± 1 kcal/mol, activation energy 22 ± 1 kcal/mol

CO[CH2:1]C(C)=[S:2].C[C:3](C)=[N:4]C=O → CO/[CH:1]=C(\C)[S:2][N:4](C=O)[CH:3](C)C (addition): broken C1-H5; formed S2-N4, H5-C3; energy change -16 ± 1 kcal/mol, activation energy 32 ± 1 kcal/mol

CC(=NC=[O:4])[CH3:3].CO[CH2:1]C(C)=[S:2] → CC(/N=C\[OH:4])=[CH2:3].CO/[CH:1]=C(\C)[SH:2] (exchange): broken C1-H5, C3-H6; formed S2-H6, H5-O4; energy change 9 ± 1 kcal/mol, activation energy 36 ± 1 kcal/mol

---

BrC#CC1=N[CH2:1][O:2][NH:3][CH2:4]1 → BrC#CC(N=[CH2:1])=[CH2:4].[O:2]=[NH:3] (retro-[4+2] cycloaddition): broken C1-O2, N3-C4; energy change 43 ± 2 kcal/mol, activation energy 50 ± 1 kcal/mol

BrC#CC1=N[CH2:1][O:2][NH:3]C1 → BrC#C/C(C[NH2:3])=N/[CH:1]=[O:2] (rearrangement): broken C1-H4, O2-N3; formed N3-H4; energy change -35 ± 1 kcal/mol, activation energy 62 ± 2 kcal/mol

---

CCNC(C1=C([OH:2])C1)=[NH:1] → CCN/C(=C1\CC1=[O:2])[NH2:1] ([1,5] hydrogen shift): broken O2-H3; formed N1-H3; energy change -10 ± 1 kcal/mol, activation energy 24 ± 1 kcal/mol

CC[NH:1]C(C1=C(O)C1)=[NH:2] → CC/[N:1]=C(\C1=C(O)C1)[NH2:2] ([1,3] hydrogen shift): broken N1-H3; formed N2-H3; energy change 0 ± 1 kcal/mol, activation energy 47 ± 1 kcal/mol

OC1=C(C([NH:3][CH2:2][CH3:1])=[NH:4])C1 → OC1=C(C(=[NH:3])[NH2:4])C1.[CH2:1]=[CH2:2] (loss of ethylene): broken C1-H5, C2-N3; formed N4-H5; energy change 22 ± 1 kcal/mol, activation energy 57 ± 1 kcal/mol

CCNC(=N)C1=[C:1]([OH:2])[CH2:3]1 → CCNC(=N)C(=[C:1]=[O:2])[CH3:3] (rearrangement): broken C1-C3, O2-H4; formed C3-H4; energy change -41 ± 1 kcal/mol, activation energy 57 ± 1 kcal/mol

CCNC(=N)[C:1]1=C([OH:2])C1 → CCNC(=N)[CH:1]1CC1=[O:2] (rearrangement): broken O2-H3; formed C1-H3; energy change -18 ± 1 kcal/mol, activation energy 69 ± 1 kcal/mol

CC[NH:1][C:2](=N)[C:3]1=C(O)C1 → CC[N:1]=[C:2]=N.OC1=[CH:3]C1 (fragmentation): broken N1-H4, C2-C3; formed C3-H4; energy change 29 ± 1 kcal/mol, activation energy 76 ± 1 kcal/mol

---

CO[C:2]([O-])(F)[CH2:1][CH2:3][F:4] → CO[C:2](=O)F.[CH2:1]=[CH2:3].[F-:4] (fragmentation): broken C1-C2, C3-F4; energy change 18 ± 1 kcal/mol, activation energy 49 ± 1 kcal/mol

COC([O-])(F)[CH2:1][CH2:2][F:3] → COC([O-])(F)[CH:1]=[CH2:2].[FH:3] (loss of hydrogen fluoride): broken C1-H4, C2-F3; formed F3-H4; energy change 13 ± 1 kcal/mol, activation energy 64 ± 1 kcal/mol

[O-][C:2](F)([CH2:1]CF)[O:4][CH3:3] → FC[CH2-:1].[CH3+:3].[O-][C:2](F)=[O:4] (fragmentation): broken C1-C2, C3-O4; energy change 60 ± 2 kcal/mol, activation energy 76 ± 2 kcal/mol